Computed reactions, easiest found (electronic energies, gas phase; relative to separate molecules; machine-learned potential, ±0.8 kcal/mol)

reaction, barrier, reaction energy (kcal/mol)
CC1CBN1.O=C1SNC1=S >> CC1CBN1C(=O)C(=S)NS  17.8  -31.9
CC1CBN1.O=C1SNC1=S >> CC1CC(=S)C(=O)SNBN1  22.9  -62.1
CC1CBN1.O=C1SNC1=S >> CC1CB(SC2=C(O)SN2)N1  42.8  -19.3